Addition: 10 computed examples (gas phase, electronic energies; relative to separate molecules)

barrier in kcal/mol
C=CO.Nc1ccc([SiH2]Cl)cc1>>C[C@H](O)[C@@H]1C=C([SiH2]Cl)C=CC1=N  39.8 ± 0.8
BO.C[Si](C)(C)[SiH2]Cl>>[BH3-][OH+][SiH](Cl)[Si](C)(C)C  14.5 ± 0.6
C/N=C1/CCN1.C=C1CC1N=O>>CN(C1=NCC1)[C@]1(C)C[C@H]1N=O  33.2 ± 0.8
C=C/C=C/OC.[SiH3]Cl>>CO/C=C/CC[SiH2]Cl  42.0 ± 0.6
N#C[SiH2]Cl.c1ccoc1>>N#C[Si@H](Cl)[C@@H]1C=COC1  53.6 ± 0.7
C=C(C)[SiH2]Cl.C=COC>>C=C(CC(C)OC)[SiH2]Cl  37.4 ± 0.6
Oc1ccccc1.[SiH3][SiH2]Cl>>OC1=CCC=CC1[SiH2][SiH2]Cl  45.1 ± 0.7
C=C/C=C\OC.[SiH3]Cl>>C/C=C/C(OC)[SiH2]Cl  49.4 ± 2.1
O=C1CNC1Cl.O=CSN=C=S>>OC(OC1=C(Cl)NC1)SN=C=S  43.2 ± 0.9
C=CN(C)C.CC#C[SiH2]Cl>>C=C=C(CCN(C)C)[SiH2]Cl  37.6 ± 0.7